Isomers, calculated energies in kcal/mol (gas phase, electronic energies; best shapes found; from a machine-learned potential, ±0.6 kcal/mol)

C=CO[C@H]1N=CC[C@@H]1F < F/C=C1\N=CCCCO1 < C=CN/C(=C\F)OC=C
0.0, 8.0, 25.0